[1,4] hydrogen shift: 10 computed examples (electronic energies, gas phase; closed-shell steps only)

(barrier, reaction energy; kJ/mol)
CC(=O)NCO[O-] | C/C([O-])=N/COO | 9 ± 2 | -43 ± 2
NCO[O-] | [NH-]COO | 44 ± 1 | 37 ± 1
C=CC(S)(CC)N(O)C(C)=N | C=CC(S)(CC)N([O-])C(C)=[NH2+] | 46 ± 3 | 14 ± 3
C=CCCO[O-] | C=C[CH-]COO | 47 ± 1 | 24 ± 1
CC1=C(O)C(=N)C(Br)CP1 | CC1=C([O-])C(=[NH2+])C(Br)CP1 | 74 ± 3 | 62 ± 3
COCCO[O-] | CO[CH-]COO | 95 ± 1 | 91 ± 1
CCN(O)C(=O)NO | CCN([O-])C(=O)[NH2+]O | 118 ± 2 | 113 ± 2
C=C1[C@@H](C)N1[C@@H](OC)SN | CO/C(SN)=[N+]1\[C-](C)C1C | 256 ± 3 | 135 ± 3
C=C(C(C)F)N(C)N=C=N | C=C(C(C)F)[NH+](C)N=C=[N-] | 257 ± 3 | 68 ± 3
CO/C(F)=C(\F)CC(C)C | C=[O+][C-](F)C(F)CC(C)C | 331 ± 9 | 188 ± 3